Isomers, calculated energies in kcal/mol (electronic energies, gas phase; best shapes found; machine-learned potential)

C/N=C1\CC=COC1  0.0
C=NC(=C)CCC=O  2.9 ± 0.6
CN1[C@H]2C=COC[C@H]21  16.8 ± 0.6

---

C1=CC(c2ccncc2)C=CN1  0.0
C1=NC[C@H]2[C@@H]1[C@@H]2c1ccncc1  9.9 ± 0.8
C1=NC[C@H]2[C@@H]1[C@H]2c1ccncc1  12.1 ± 0.8
C1=C[C@H]2[C@@H](C=N1)[C@]21C=CN=CC1  35.5 ± 0.8

---

CO[C@H]1S[C@H](CN)[C@@H]1C  0.0
CO/C=C(\C)C(S)CN  4.1 ± 0.6
COC[C@]1(C)NC[C@@H]1S  15.7 ± 0.6

---

O=C1C[C@H]2C=CN[C@H](C2)O1  0.0
O=C1C[C@H]2C=CNC[C@H]2O1  2.0 ± 0.7
O=C(O)CC1C=CNC=C1  4.8 ± 0.7
O=C(O)C[C@H]1[C@H]2C=NC[C@H]21  16.4 ± 0.7
OC(O)=CC1C=CNC=C1  29.3 ± 0.7
C=C(O)OC1C=CC=CN1  33.4 ± 0.7
O=C(O)C[C-]1C=C[NH2+]C=C1  52.1 ± 0.7

---

C1=C[C@H]2CCC[C@H]2C=N1  0.0
C1=C[C@H]2C=CNC[C@H]2C1  1.7 ± 0.6
C=CCC1C=CNC=C1  14.5 ± 0.6
C=CCC1C=CC=CN1  16.4 ± 0.6

---

C[C@]1(F)N=CS[C@@H]1C=O  0.0
CC1(F)N=CS/C1=C/O  4.6 ± 0.6
C/C(F)=N/C1OC=CS1  14.6 ± 0.6
CC(C=O)/C(F)=N\C=S  17.0 ± 0.6
C=N[C@](C)(F)[C@@H]1SC1=O  21.3 ± 0.6
CC1(F)C=CON1C=S  46.3 ± 0.6

---

C[C@H](N)[C@@H]1NCS1  0.0
C=[NH+][C@H]([S-])[C@H](C)N  14.8 ± 0.5
CC(N)/C=[NH+]/C[S-]  17.1 ± 0.5

---

CNCC1(N)CC=NS1  0.0
C=C(CNC)/[NH+]=C/N[S-]  14.6 ± 0.7
CNCC(=N)C/C=[NH+]\[S-]  18.2 ± 0.7
C=C(CNC)/[NH+]=C\N[S-]  24.3 ± 0.7
CNC[C@]12C[C@H](NS1)N2  26.6 ± 0.7
CNCC1(SN)CC=N1  26.8 ± 0.7
CN/C=C1\CC(NS)N1  31.6 ± 0.7
CNCC1=NC([NH2+][S-])C1  41.9 ± 0.7

---

CN1BN=CC1  0.0
BN(C)CC#N  17.1 ± 0.4
CN1BN[C]C1  24.0 ± 0.4
BN1C[C]NC1  52.7 ± 0.4
BN(C)C1C=N1  55.8 ± 0.4

---

CCC1NCC(=O)OC1=O  0.0
O=C1CCCNCC(=O)O1  5.5 ± 0.7
O=C(O)CNC1CCC1=O  19.2 ± 0.7
O=C1CN[C@H]2CC[C@@]2(O)O1  19.5 ± 0.7
O=C(O)CNC1CC=C1O  33.1 ± 0.7